[1,3] shift of a group, calculated reaction energy and barrier (gas phase, electronic energies; closed-shell steps only)

reaction energy, barrier in kJ/mol
CC[CH+]CC1CCC1 → CCC1C[CH+]CCC1: -92 ± 1, 41 ± 1
C#C/C(F)=C(\N)OC → C#CC(C)(F)C(N)=O: -158 ± 2, 265 ± 2
O=C(O)C(CBr)[N+](=O)[O-] → O=C(O)O/[N+]([O-])=C\CBr: 61 ± 3, 268 ± 3
C=NC1(O)CCP1 → OC1=NCPCC1: -125 ± 2, 156 ± 2
NC1CC(S)=C1Cl → NC1(S)CC=C1Cl: 14 ± 2, 333 ± 2
CC1(C=O)NCN[SiH2]1 → CC1=CO[SiH2]NCN1: -105 ± 2, 152 ± 2
C=C(CC)/C(=C\CC)OC → C=C(CC)C(=O)C(C)CC: -98 ± 2, 314 ± 2
CN1OC1C(=C=O)C#N → Cn1cc(C#N)c(=O)o1: -184 ± 3, 132 ± 3
C/N=C(\F)N1NC1=O → Cn1[nH]c(=O)nc1F: -193 ± 2, 105 ± 9
O=c1so/c(=N/O)s1 → O=c1sc(=O)n(O)s1: -62 ± 2, 172 ± 9
ON1C=CCC1S → O[C@H]1C=N[C@H](S)C1: -146 ± 2, 193 ± 2
C/N=C(\OC#CBr)OCO → CN(CO)C(=O)OC#CBr: -87 ± 3, 214 ± 3
C#C/C(F)=C(\N)OC → COC(N)=C=C=CF: 26 ± 2, 323 ± 2
C#CSCCOC → COCCC=C=S: -67 ± 2, 273 ± 9
CC[CH+]CS(C)=O → CCC(C)C[S+]=O: -15 ± 2, 98 ± 2
CC(C)CC(C(=O)O)[N+](=O)[O-] → CC(C)CO/[N+]([O-])=C\C(=O)O: 91 ± 3, 368 ± 3
COCC([SiH3])C(=O)O → COC/C=C(\O)O[SiH3]: 6 ± 2, 148 ± 2